Lowest calculated barriers found (gas phase, no zero-point energy; relative to separate molecules; products apart, ions in contact; closed-shell steps only)

Start: C[C@@H](C(F)=S)[C@@]1(C)NCN1O

| product | barrier (kcal/mol) | reaction energy (kcal/mol) |
|---|---|---|
| C=NO.CC(=N)C(C)C(F)=S | 55 ± 1 | 0 ± 1 |
| CC(=C=S)C1(C)NCN1O.F | 58 ± 1 | 20 ± 1 |
| C[C@@H](C(F)=S)[C@]1(C)N=CN1.O | 62 ± 1 | -27 ± 1 |

* * *

Start: COBC(C)C.C[SiH2]C(F)Cl

| product | barrier (kcal/mol) | reaction energy (kcal/mol) |
|---|---|---|
| C.CC(C)BO[Si@@H](C)[C@@H](F)Cl | 68 ± 1 | -48 ± 1 |

* * *

Start: CC1=C[C@@H]2CC(=N)[C@H]1[C@H]2C

| product | barrier (kcal/mol) | reaction energy (kcal/mol) |
|---|---|---|
| C[C@@H]1[C@@H]2[C@@H]3CC(=N)[C@H]1[C@]23C | 86 ± 2 | 21 ± 1 |
| CC1=C[C@H](CC#N)[C@H](C)C1 | 87 ± 1 | -10 ± 1 |
| CC1=C[C@H](C)[C@H](C)[C@@H]1C#N | 91 ± 1 | -10 ± 1 |

* * *

Start: COC/[NH+]=C(/C)COC

| product | barrier (kcal/mol) | reaction energy (kcal/mol) |
|---|---|---|
| C=O.C=[NH+]C(C)COC | 34 ± 1 | 13 ± 1 |
| COC/C(C)=N\C[OH+]C | 37 ± 1 | 20 ± 1 |
| C=[NH+]C(=C)COC.CO | 46 ± 1 | 22 ± 1 |
| C=C(COC)[NH2+]COC | 81 ± 1 | 11 ± 1 |
| C.COC/C(C)=[NH+]\C=O | 89 ± 1 | 4 ± 1 |